Calculated reactions, lowest barriers found (gas phase, no zero-point energy; reactants and products apart; closed-shell steps only; machine-learned potential, ±3 kJ/mol)

CNCC(=O)SC(NC)NO

| product | barrier (kJ/mol) | reaction energy (kJ/mol) |
|---|---|---|
| CNCC(=O)ONC(S)NC | 207 | -18 |
| CNCC(=O)SC(=N)NC.O | 269 | -160 |


CC(=N)OCF.CC(N)(N)SP1OS1

| product | barrier (kJ/mol) | reaction energy (kJ/mol) |
|---|---|---|
| C[C@](N)(N[C@](C)(N)SP1OS1)OCF | 202 | -23 |